Isomers, calculated energies in kJ/mol (gas phase, electronic energies; best shapes found; from a machine-learned potential, ±3 kJ/mol)

isomer,energy
C/C=N/CC(C)C(N)=O,0
C/C=N\CC(C)C(N)=O,13
C/C=N/CC(C)C(=N)O,55
C/C=N\CC(C)C(=N)O,71
C=CNCC(C)C(=N)O,78
C=CN1C[C@@H](C)[C@@]1(N)O,127

---

isomer,energy
CC#CN(CCO)C(C)CC,0
CC[C@@H](C)N1[C][C@H](C)OCC1,2
CC[C@@H](C)N1[C][C@@H](C)OCC1,2

---

isomer,energy
C/C(=N\CCl)C(=S)CCN,0
C/C(=N\CCl)C1(S)CCN1,39
C/C(NCCl)=C(\[S-])CC=[NH2+],142

---

isomer,energy
CC(C)OC(=O)Cc1ccncc1,0
CC(C)OC(=O)/C=C1/C=CN=CC1,105
CC(C)OC(=O)CC1=C=CN=CC1,313